Loss of hydrogen: 12 computed examples (electronic energies, gas phase; products apart; closed-shell steps only)

reaction energy, barrier in kJ/mol
C=C(CS)P(O)[SiH3]>>C=C1CS[SiH2]P1O.[H][H]  -25 ± 2  195 ± 2
C=CC/C=[NH+]/[BH2-]C>>C=CCC=NBC.[H][H]  36 ± 2  197 ± 2
C=C(N)OC(C)(CC)[SiH2]C>>C=C1N[Si@H](C)[C@@](C)(CC)O1.[H][H]  -33 ± 3  202 ± 3
CC(SC(C)C)=C(O)O>>C=C(SC(C)C)C(=O)O.[H][H]  76 ± 3  256 ± 3
CC(S)(CN)NP>>CC1(S)CNPN1.[H][H]  39 ± 2  256 ± 2
N/C(F)=C1/CN1>>N=C(F)C1=NC1.[H][H]  93 ± 2  282 ± 2
N/C(Br)=C(/F)C1CC1>>N=C(Br)C(F)=C1CC1.[H][H]  157 ± 2  300 ± 3
COC(O)(SC)N(N)[SiH3]>>COC1(O)SC[SiH2]N1N.[H][H]  35 ± 3  305 ± 3
C=NC(/N=C/C)OC>>C=N/C(=N\[C]C)OC.[H][H]  257 ± 2  313 ± 2
CC1=C(F)NOC1>>C=C1CON=C1F.[H][H]  83 ± 2  365 ± 2
CC/C(NC)=C(\N)F>>CC/C(=N\C)C(=N)F.[H][H]  88 ± 2  397 ± 2
CC[Si](C)(C)CS>>C[Si]1(C)CCSC1.[H][H]  76 ± 2  397 ± 9